Calculated reactions, lowest barriers found (gas phase, electronic energies; products apart; from a machine-learned potential, ±0.6 kcal/mol)

product, barrier, reaction energy (kcal/mol)

COP(C=O)C(C)N
CC=N.CO/P=C\O	28.6	21.6
CC=N.CO/P=C/O	34.4	28.4
COP1[C@@H](C)N[C@H]1O	44.7	4.4
C=CN.COPC=O	52.9	26.6
C=O.CC(N)/P=C/O	66.6	33.6
C=CP(C=O)OC.N	67.8	16.6